Calculated reaction path (gas phase, no zero-point energy; ±0.06 eV)

N=C(ON)C(=C=CN)C#CP → N=C(ON)C(=C=CN)C1=CP1

19
reactant, positions in Å
N -1.238 -0.939 1.914
C -0.409 -0.991 0.956
O 0.099 -2.154 0.518
N -0.420 -3.313 1.200
C 0.127 0.154 0.153
C -0.268 1.383 0.431
C -0.695 2.575 0.768
N -1.868 3.187 0.321
C 1.051 -0.110 -0.906
C 1.816 -0.348 -1.818
P 3.058 -0.567 -3.052
H -1.512 0.022 2.091
H -1.077 -2.922 1.879
H 0.383 -3.625 1.738
H -0.134 3.141 1.502
H -2.260 2.771 -0.508
H -1.792 4.188 0.232
H 3.126 -1.975 -2.975
H 2.195 -0.575 -4.169

19
transition state, 2.11 eV above the reactant
N -1.269 -0.942 1.791
C -0.413 -1.010 0.859
O 0.096 -2.181 0.442
N -0.455 -3.330 1.113
C 0.154 0.126 0.061
C -0.307 1.362 0.275
C -0.734 2.553 0.617
N -1.890 3.185 0.150
C 1.176 -0.137 -0.854
C 1.983 -0.401 -1.787
P 3.470 -0.412 -2.784
H -1.538 0.024 1.952
H -1.113 -2.930 1.784
H 0.336 -3.660 1.659
H -0.190 3.112 1.370
H -2.263 2.792 -0.698
H -1.807 4.186 0.092
H 3.429 -1.817 -2.956
H 1.514 -0.615 -2.813

19
product, 0.16 eV relative to the reactant
N -0.441 -0.767 2.140
C 0.111 -0.901 1.006
O 0.640 -2.074 0.610
N 0.493 -3.142 1.565
C 0.242 0.119 -0.078
C -0.418 1.257 0.013
C -1.045 2.397 0.174
N -2.372 2.665 -0.171
C 1.112 -0.159 -1.212
C 1.338 0.082 -2.473
P 2.670 -0.950 -1.762
H -0.793 0.178 2.248
H -0.086 -2.733 2.301
H 1.425 -3.215 1.964
H -0.530 3.210 0.671
H -2.772 2.002 -0.816
H -2.525 3.612 -0.476
H 2.175 -2.249 -2.081
H 0.954 0.574 -3.350

Bond lengths, start to saddle to product (Å; atoms in order): P11–H19 1.41, 1.97, 2.79; C9–P11 2.97, 3.01, 1.83; C10–H19 2.39, 1.15, 1.08